Calculated relative energies of isomers, kcal/mol (gas phase, no zero-point energy; best shapes found; from a machine-learned potential)

isomer,energy
C[C@H]1N(O)CC(=N)[C@@]1(C)F,0.0
CC(=N)[C@@](C)(F)[C@@H](C)N=O,15.5 ± 0.7
CCC(C)(F)C(=N)CN=O,17.3 ± 0.7
C=CN(O)C/C(N)=C(\C)F,19.7 ± 0.7
C[C@H]1N([O-])CC(=[NH2+])[C@@]1(C)F,35.4 ± 0.7

isomer,energy
CSC1=C(N)C(=O)CC=C1,0.0
CSC1=CC(=O)C(N)C=C1,8.4 ± 0.7
CSC1=CC=CC(=O)C1N,10.0 ± 0.7
N[C@H]1C(=O)CC=C[C@@]12CS2,10.5 ± 0.7
CSC1C=CC=C([O-])C1=[NH2+],22.1 ± 0.7
CSC(/C=C\C=C=O)=C\N,29.7 ± 0.7

isomer,energy
C=C([C@H](C)O)[C@](N)(Br)CC,0.0
CC/C(Br)=C(\CN)C(C)O,3.3 ± 0.7
CC[C@H](Br)[C@]1(CN)O[C@H]1C,12.2 ± 0.7

isomer,energy
CCC(C)=C=O,0.0
C/C=C1/CCO1,15.8 ± 0.2
CC#COCC,36.4 ± 0.2
C=C[C]OCC,66.6 ± 0.2

isomer,energy
CC1=C2SN=CC2[BH2-][OH+]1,0.0
C=C1[OH+][BH2-]C(C=N)C1=S,0.7 ± 0.6
C[C-]1[OH+][BH2-]C2=C1[S+]=NC2,43.7 ± 2.1

isomer,energy
C[SiH2]N1CCC(=O)SC1,0.0
O=C1CCN(C[SiH3])CS1,30.6 ± 0.6
C=NCCC(=O)SC[SiH3],33.7 ± 0.6
O=C1CCN(CS)C[SiH2]1,34.0 ± 0.6
O=CCCN(C=S)C[SiH3],36.6 ± 0.7
O=C=CCN(C[SiH3])CS,56.1 ± 0.6
[O-]C1=CC[NH+](C[SiH3])CS1,71.2 ± 0.6